Calculated reaction path (gas phase, electronic energies; ±0.016 eV)

CCC1CC=CO1 → C/C=C/C/C=C\O

Reactant (Å):
C -0.35 0.17 2.21
C 0.56 0.42 1.02
C 0.36 -0.61 -0.08
C -0.95 -0.42 -0.86
C -0.45 0.18 -2.15
C 0.88 0.10 -2.16
O 1.43 -0.46 -1.05
H -0.11 -0.77 2.70
H -0.25 0.96 2.95
H -1.40 0.12 1.92
H 0.37 1.41 0.59
H 1.60 0.39 1.33
H 0.46 -1.62 0.33
H -1.48 -1.36 -1.03
H -1.63 0.24 -0.32
H -1.06 0.57 -2.94
H 1.58 0.39 -2.92

Transition state (Å), 2.64 eV above it:
C -0.02 0.32 2.42
C 0.03 0.29 0.91
C -0.68 -0.76 0.25
C -0.95 -0.73 -1.20
C -0.14 0.20 -2.02
C 1.22 0.38 -1.82
O 1.90 -0.22 -0.94
H 0.32 -0.63 2.84
H 0.64 1.09 2.81
H -1.02 0.51 2.79
H -0.19 1.25 0.41
H 1.09 0.14 0.50
H -0.88 -1.68 0.78
H -0.84 -1.76 -1.58
H -2.02 -0.51 -1.33
H -0.62 0.75 -2.82
H 1.73 1.09 -2.49

Product (Å), at 0.42 eV:
C -0.31 0.34 2.54
C -0.31 0.29 1.04
C -0.68 -0.78 0.33
C -0.71 -0.88 -1.18
C -0.16 0.29 -1.94
C 1.12 0.67 -1.88
O 2.07 0.12 -1.08
H -0.63 -0.61 2.96
H 0.68 0.57 2.92
H -0.98 1.12 2.90
H 0.00 1.19 0.52
H 1.64 -0.42 -0.42
H -1.00 -1.67 0.86
H -0.16 -1.79 -1.46
H -1.74 -1.06 -1.49
H -0.80 0.83 -2.62
H 1.52 1.48 -2.48

Changing bonds at start, saddle and product (Å; atoms numbered as listed): C2-H12 1.09, 1.15, 2.53; C3-O7 1.45, 2.89, 3.22; O7-H12 2.53, 1.69, 0.96


CC#CC1CCC=C1C → C/C=C1\[C@@H]2CC=C[C@]12C

Reactant (Å):
C 1.60 -0.54 3.22
C 0.74 -0.54 2.04
C 0.03 -0.54 1.06
C -0.81 -0.51 -0.14
C -0.34 -1.50 -1.24
C 0.54 -0.65 -2.18
C 0.03 0.74 -1.94
C -0.71 0.84 -0.83
C -1.30 2.06 -0.23
H 1.01 -0.49 4.13
H 2.20 -1.45 3.25
H 2.28 0.31 3.20
H -1.84 -0.73 0.16
H 0.18 -2.36 -0.82
H -1.21 -1.85 -1.78
H 1.60 -0.73 -1.92
H 0.44 -0.97 -3.22
H 0.29 1.58 -2.57
H -2.39 1.96 -0.15
H -0.92 2.20 0.79
H -1.08 2.94 -0.81

Transition state (Å), 2.37 eV above it:
C 2.26 -0.60 1.96
C 1.04 -0.51 1.12
C -0.24 -0.45 1.26
C -1.21 -0.51 0.07
C -0.56 -1.48 -0.96
C 0.51 -0.60 -1.54
C -0.01 0.72 -1.52
C -1.03 0.80 -0.62
C -1.70 2.03 -0.12
H 2.00 -0.58 3.01
H 2.80 -1.52 1.76
H 2.93 0.23 1.75
H -2.22 -0.77 0.36
H -0.22 -2.41 -0.52
H -1.31 -1.68 -1.73
H 1.24 -0.52 -0.10
H 1.27 -0.96 -2.22
H 0.42 1.56 -2.04
H -2.79 1.94 -0.18
H -1.45 2.16 0.93
H -1.39 2.92 -0.67

Product (Å), at 0.29 eV:
C 1.71 -0.51 2.42
C 1.36 0.43 1.31
C 0.34 0.25 0.49
C -0.84 -0.56 0.15
C -0.65 -1.74 -0.81
C -0.10 -1.09 -2.06
C -0.02 0.24 -1.95
C -0.48 0.74 -0.62
C -1.28 2.01 -0.53
H 1.01 -1.34 2.46
H 2.72 -0.91 2.28
H 1.70 0.00 3.39
H -1.68 -0.57 0.83
H 0.03 -2.48 -0.41
H -1.60 -2.24 -1.01
H 1.98 1.31 1.18
H 0.22 -1.66 -2.91
H 0.35 0.90 -2.72
H -2.16 1.97 -1.17
H -1.60 2.19 0.50
H -0.67 2.87 -0.84

Changing bonds at start, saddle and product (Å; atoms numbered as listed): C6-H16 1.09, 1.62, 4.54; C2-H16 4.05, 1.24, 1.08; C3-C8 2.45, 2.39, 1.47